Calculated relative energies of isomers, kcal/mol (gas phase, electronic energies; best shapes found; machine-learned potential, ±0.7 kcal/mol)

CCN(C)COC/C=C(\C)N < CCN(CC)OC/C=C(\C)N < CCN(CC)OC/[C-]=C(\C)[NH3+]
0.0, 23.2, 93.0

CC[C@H](C[C@@H](C)S)C(C)=O < CC/C(CC(C)S)=C(\C)O < CC/C(=C(\C)O)C(C)CS
0.0, 8.7, 13.1